Computed reactions and their energies (electronic energies, gas phase; reactants and products apart; closed-shell steps only; from a machine-learned potential, ±2 kJ/mol)

Start: C=C(CO)CSCC

| product | reaction energy (kJ/mol) |
|---|---|
| C=C(C)CO.CC=S | 86 |
| CCSCC1(C)CO1 | 29 |
| C=C.C=C(CO)CS | 109 |
| C=CCSCC.C=O | 94 |

Start: CC#CCC1(O)SN1C

| product | reaction energy (kJ/mol) |
|---|---|
| CC#CC/C(O)=[N+](\C)[S-] | -64 |
| CC#CCC(=O)N(C)S | -89 |
| CC#CCC(=O)SNC | -83 |
| C=C=CC.CN1SC1=O | 72 |
| C=NC(O)(S)CC#CC | -48 |
| CC#CCS/C(O)=N/C | -74 |

Start: COC(C)SC.NSOC(=O)O

| product | reaction energy (kJ/mol) |
|---|---|
| COC(C)(OSN)SC.O=CO | 40 |

Start: NC([SiH3])C(O)(Br)Br

| product | reaction energy (kJ/mol) |
|---|---|
| Br.NC([SiH3])C(=O)Br | 10 |
| Br.N/C([SiH3])=C(\O)Br | 63 |
| N[C@H](Br)[C@](O)([SiH3])Br | -8 |
| NC=C(Br)Br.O[SiH3] | -33 |

Start: C=C=C(C)ON.SC1=COCC1

| product | reaction energy (kJ/mol) |
|---|---|
| C=C([C@H]1OCCC1=S)[C@H](C)ON | -160 |

Start: CN1CNC(N=O)C1

| product | reaction energy (kJ/mol) |
|---|---|
| CN(C=N)C/C=N\O | -70 |
| C=NC(CNC)N=O | 64 |
| CN1CN/C(=N/O)C1 | -80 |

Start: CN(C)C(=N)C#CN

| product | reaction energy (kJ/mol) |
|---|---|
| CN(C)C(N)=C=C=N | 7 |
| C=[N+](C)C([NH-])=C=CN | 160 |
| C[NH+](C)C([NH-])=C=C=N | 115 |
| C[N+]1(C)C([NH-])=C=C1N | 184 |
| CN(C)C(=N)C=C=N | -48 |

Start: C/C=C1\SC1F

| product | reaction energy (kJ/mol) |
|---|---|
| C=C/C(S)=C\F | -26 |